Loss of water: 6 computed examples (electronic energies, gas phase; closed-shell steps only; from a machine-learned potential, ±2 kJ/mol)

(barrier; kJ/mol)
N#CCC(=O)C(N)O → N#CCC(=O)C=N.O: 250
NC(O)C(=O)CCF → N=CC(=O)CCF.O: 253
CC(=O)C(O)CO → C=C(O)C(C)=O.O: 284
COCC(O)C(C)=O → CO/C=C/C(C)=O.O: 317
CC(=O)C(O)CF → CC(=O)/C=C/F.O: 320
C/C(O)=C(/C)NCF → C=C=C(C)NCF.O: 344